Loss of water: 17 computed examples (gas phase, no zero-point energy; products apart, ions in contact; closed-shell steps only)

(reaction energy; kcal/mol)
OCN/C(O)=C(\[SiH3])NO → N=C([SiH3])C(=O)NCO.O: -45.2 ± 0.6
OC1(O)CC(Br)C=N1 → O.O=C1CC(Br)C=N1: 7.2 ± 0.6
COSC(O)P → COSC=P.O: 7.6 ± 0.4
CC(C)CC(O)=[OH+] → CC(C)CC#[O+].O: 11.0 ± 0.3
CCC(O)=[OH+] → CCC#[O+].O: 11.6 ± 0.2
OC(=[OH+])C[SiH3] → O.[O+]#CC[SiH3]: 11.3 ± 0.3
C/N=C(\NO)C(C)(C)Cl → C=NC(=N)C(C)(C)Cl.O: -25.9 ± 0.6
OC(=[OH+])Cc1cccs1 → O.[O+]#CCc1cccs1: 17.4 ± 0.6
Cc1ccc(CC(O)=[OH+])cc1 → Cc1ccc(CC#[O+])cc1.O: 16.7 ± 0.4
COC(=O)CC(O)=[OH+] → COC(=O)CC#[O+].O: 19.4 ± 0.3
CCC1=CNCN(O)C1 → CCC1=CNCN=C1.O: -26.6 ± 0.6
OCCC(O)=[OH+] → O.[O+]#CCCO: 27.0 ± 0.2
C/N=C(/N)C(C)(C)O → C=C(C)/C(N)=N\C.O: 12.6 ± 0.6
CC[C@](O)(S)[C@@H](O)CO → C/C=C(/S)C(O)CO.O: 13.3 ± 0.6
OC1(Br)C=CCC1 → BrC1=CCC=C1.O: 14.2 ± 0.5
CC/C(CO)=N/C=N → C=C(CC)N=C=N.O: 8.5 ± 0.6
COCC(O)=[OH+] → O.[OH+]=C1COC1: 39.0 ± 0.2